Computed reactions and their energies (gas phase, electronic energies; products apart; from a machine-learned potential, ±0.7 kcal/mol)

Start: CCSC(Cl)/C(Cl)=C(\N)F
* CCS/C=C(/Cl)C(=N)F.Cl, ΔE = +5 kcal/mol  (loss of hydrogen chloride)
* CCS.N=C(F)/C(Cl)=C\Cl, ΔE = +18 kcal/mol
* CC=S.NC(F)/C(Cl)=C\Cl, ΔE = +20 kcal/mol
* CCS[C@@H](Cl)[C@H](Cl)C(=N)F, ΔE = -7 kcal/mol  ([1,3] hydrogen shift)
* CCSC(Cl)C(Cl)=C=N.F, ΔE = +24 kcal/mol  (loss of hydrogen fluoride)
* CCS/C(=C(\N)F)C(Cl)Cl, ΔE = -5 kcal/mol
* C=C.N/C(F)=C(/Cl)C(S)Cl, ΔE = +28 kcal/mol  (loss of ethylene)